Loss of isocyanic acid, calculated barrier and reaction energy (gas phase, electronic energies; products apart; closed-shell steps only; from a machine-learned potential, ±0.7 kcal/mol)

(barrier, reaction energy; kcal/mol)
NC(=O)CC(=O)/C=C/C(F)F → C=C(O)/C=C/C(F)F.N=C=O: 42, +24
CN(C)CC(O)(C#N)C(N)=O → CN(C)C[C-]([OH2+])C#N.N=C=O: 82, +93
NC(=O)/C=C\C(=O)CC(N)=O → C=CC(=O)CC(N)=O.N=C=O: 83, +14
CN(C)CC(O)(C#N)C(N)=O → CN(C)CC(O)=C=N.N=C=O: 67, +46
CN(C#N)OC#N → C=NC#N.N=C=O: 14, -53
CC(O)(C#N)C(N)=O → CC(O)=C=N.N=C=O: 63, +47
N#CC(O)(CCl)C(N)=O → N=C=C(O)CCl.N=C=O: 64, +44
NC(=O)/C=C\C(=O)CC(N)=O → C=C(O)/C=C\C(N)=O.N=C=O: 46, +19
C=CC(=O)CC(N)=O → C=CC(C)=O.N=C=O: 86, +16
N#CC(O)(CS)C(N)=O → N#CC(O)CS.N=C=O: 92, +16